Calculated reactions (gas phase, no zero-point energy; products apart; closed-shell steps only; machine-learned potential)

C[C:3]([c:1]1cccnc1C=[CH2:2])=[O:4]>>C[C@@:3]12[C@:1]3(C=CC=NC3=C[CH2:2]1)[O:4]2
formed C1–O4, C2–C3
activation energy 59.9 ± 2.1 kcal/mol, ΔE 30.4 ± 0.8 kcal/mol

c1cnc([CH:1]=[CH2:2])c(C([CH3:3])=[O:4])c1>>c1cnc2c(c1)C(=[CH2:3])[O:4][CH:1]2[CH3:2]
broken C3–H5; formed C1–O4, C2–H5
activation energy 61.2 ± 0.8 kcal/mol, ΔE -4.0 ± 0.8 kcal/mol

O=[C:2](c1cccnc1C=[CH2:1])[CH3:3]>>O=[C:2]=c1cccn/c1=C/[CH2:1][CH3:3]
broken C2–C3; formed C1–C3
activation energy 73.9 ± 0.8 kcal/mol, ΔE 27.4 ± 0.8 kcal/mol

C=[CH:1]c1ncccc1[C:2](=O)[CH3:3]>>C=[C:1]=c1ncccc1=[C:2]=O.[CH4:3]
broken C1–H4, C2–C3; formed C3–H4
activation energy 100.0 ± 0.8 kcal/mol, ΔE 63.9 ± 0.8 kcal/mol

Clc1ccc[n:1][c:2]1[CH2:3][OH:4]>>ClC1=CC=C[NH:1][CH:2]1[CH:3]=[O:4]
broken C3–H5, O4–H6; formed N1–H6, C2–H5
activation energy 54.4 ± 0.6 kcal/mol, ΔE 24.4 ± 0.6 kcal/mol

O[CH2:2]c1c(Cl)ccc[n:1]1>>O/[CH:2]=C1\C(Cl)=CC=C[NH:1]1
broken C2–H3; formed N1–H3
activation energy 76.8 ± 0.6 kcal/mol, ΔE 27.4 ± 0.6 kcal/mol

Cl[c:2]1cccn[c:1]1C[OH:3]>>Cl[C@@H:2]1C=CC=N[C@:1]12C[O:3]2
broken O3–H4; formed C1–O3, C2–H4
activation energy 88.0 ± 0.6 kcal/mol, ΔE 43.3 ± 0.6 kcal/mol

Clc1cccn[c:1]1[CH2:2][OH:3]>>Clc1cccn[cH:1]1.[CH2:2]=[O:3]
broken C1–C2, O3–H4; formed C1–H4
activation energy 108.2 ± 0.6 kcal/mol, ΔE 23.8 ± 0.6 kcal/mol

c1ccc(-c2ccc[n:1]c2[NH2:2])cc1>>c1ccc(-c2ccc[nH:1]c2=[NH:2])cc1
broken N2–H3; formed N1–H3
activation energy 48.8 ± 0.9 kcal/mol, ΔE 13.8 ± 0.9 kcal/mol

O=[N:3][O:2]c1nccc[cH:1]1>>O=[N:3][CH:1]1C=CC=NC1=[O:2]
broken O2–N3; formed C1–N3
activation energy 24.7 ± 0.7 kcal/mol, ΔE 16.2 ± 0.7 kcal/mol

O=NOc1ccc[cH:1][n:2]1>>O=NOc1ccc[c-:1][nH+:2]1
broken C1–H3; formed N2–H3
activation energy 91.9 ± 0.6 kcal/mol, ΔE 47.4 ± 0.6 kcal/mol